Calculated reactions, lowest barriers found (gas phase, electronic energies; reactants and products apart)

{
  "reactant": "FC1=CCN=N1",
  "reactions_kj_mol": [
    {
      "product": "Fc1cc[nH]n1",
      "barrier": 110,
      "reaction_energy": -114,
      "error": 2,
      "type": "[1,5] hydrogen shift"
    },
    {
      "product": "FC1=NN=CC1",
      "barrier": 116,
      "reaction_energy": -29,
      "error": 2,
      "type": "[1,5] hydrogen shift"
    },
    {
      "product": "C=C[C]F.N#N",
      "barrier": 231,
      "reaction_energy": 83,
      "error": 9,
      "type": "retro-[3+2] cycloaddition"
    }
  ]
}

---

{
  "reactant": "CC(S)SCO.OC(Cl)=C=S",
  "reactions_kj_mol": [
    {
      "product": "C[C@H](SCO)SC(=S)[C@H](O)Cl",
      "barrier": 165,
      "reaction_energy": -175,
      "error": 9,
      "type": "addition"
    },
    {
      "product": "C[C@H](S)SCOC(=S)[C@H](O)Cl",
      "barrier": 174,
      "reaction_energy": -173,
      "error": 3,
      "type": "addition"
    }
  ]
}

---

{
  "reactant": "C[C@]1(C=C=O)O[Si@H]1O",
  "reactions_kj_mol": [
    {
      "product": "CC1=CC(=O)[SiH](O)O1",
      "barrier": 122,
      "reaction_energy": -161,
      "error": 2,
      "type": "[1,3] shift of a group"
    }
  ]
}